Isomers, calculated energies in kJ/mol (gas phase, no zero-point energy; best shapes found; ±2 kJ/mol)

CP1C=CCC(=O)O1  0
CPOc1ccco1  94
C#CCC(=O)OPC  148
C#C/C=C(/O)OPC  230
CPOC1C=C=CO1  399

C/C=[N+](\C)[Si](N)([S-])CO  0
C=[N+](CC)[Si](N)([S-])CO  16
C[C@@H]1NCN[Si@@]1(S)CO  59
C=N[C@@H](C)[Si@](N)(S)CO  70